Lowest calculated barriers found (gas phase, electronic energies; products apart, ions in contact; from a machine-learned potential)

reaction, barrier, reaction energy (eV)
NC(=O)C(Cl)(CS)N1CC1 -> Cl.NC(=O)/C(=C\S)N1CC1 | 1.29 ± 0.03 | 0.61 ± 0.03
NC(=O)C(Cl)(CS)N1CC1 -> N.O=C1SCC1(Cl)N1CC1 | 1.73 ± 0.03 | 0.92 ± 0.03
NC(=O)C(Cl)(CS)N1CC1 -> N=C(O)C(Cl)(CS)N1CC1 | 2.26 ± 0.03 | 0.69 ± 0.03
NC(=O)C(Cl)(CS)N1CC1 -> C=[N+]1COC(N)=C1CS.[Cl-] | 2.90 ± 0.03 | 1.16 ± 0.03
C=C=C(C)OC1(C)CO1 -> C=C(CC(C)=O)C(C)=O | 1.38 ± 0.02 | -2.56 ± 0.02
C=C=C(C)OC1(C)CO1 -> C=C=C(C)OC(C)C=O | 2.20 ± 0.02 | -0.75 ± 0.02
C=C=C(C)OC1(C)CO1 -> C=C1CO1.C=CC(C)=O | 2.39 ± 0.02 | 0.17 ± 0.02